Lowest calculated barriers found (gas phase, electronic energies; products apart, ions in contact; closed-shell steps only)

reactant: C=CC/C([O-])=C/c1ccc(C(F)(F)F)cc1
product: [CH-]=C(CC=C)Oc1ccc(C(F)(F)F)cc1
reaction energy: 2.89 ± 0.05 eV
barrier: 3.53 ± 0.05 eV

* * *

reactant: C/N=C(/O)CNC
product: CNCC(=O)NC
reaction energy: -0.73 ± 0.02 eV
barrier: 1.44 ± 0.02 eV

* * *

reactant: C[C@H]1[C@@H](C)N[C@H]1O
product: C[C@@H](N)[C@H](C)C=O
reaction energy: -0.47 ± 0.02 eV
barrier: 1.71 ± 0.02 eV

* * *

reactant: O[C@H]1[C@H]2CO[C@@]12Cl
product: C=CC(O)C(=O)Cl
reaction energy: -1.81 ± 0.02 eV
barrier: 1.16 ± 0.02 eV

reactant: O[C@H]1[C@H]2CO[C@@]12Cl
product: OC1(Cl)C=CCO1
reaction energy: -1.87 ± 0.02 eV
barrier: 1.37 ± 0.02 eV

reactant: O[C@H]1[C@H]2CO[C@@]12Cl
product: OC1C=C(Cl)OC1
reaction energy: -1.51 ± 0.02 eV
barrier: 1.77 ± 0.09 eV

reactant: O[C@H]1[C@H]2CO[C@@]12Cl
product: O=CC1(Cl)CCO1
reaction energy: -1.11 ± 0.02 eV
barrier: 3.05 ± 0.02 eV

* * *

reactant: NC1OCCNO1
product: N=COCCNO
reaction energy: 0.26 ± 0.02 eV
barrier: 2.36 ± 0.02 eV

reactant: NC1OCCNO1
product: N=CONCCO
reaction energy: 0.31 ± 0.02 eV
barrier: 2.46 ± 0.02 eV

reactant: NC1OCCNO1
product: N[C@H]1OC[C@H](N)O1
reaction energy: -1.64 ± 0.02 eV
barrier: 3.52 ± 0.02 eV

reactant: NC1OCCNO1
product: C=CNOC(N)O
reaction energy: 0.27 ± 0.02 eV
barrier: 3.70 ± 0.02 eV

* * *

reactant: C/C([O-])=C/CN
product: C/C(O)=C/[CH-]N
reaction energy: 1.90 ± 0.09 eV
barrier: 2.01 ± 0.02 eV

reactant: C/C([O-])=C/CN
product: [CH2-]/C(O)=C/CN
reaction energy: 1.39 ± 0.02 eV
barrier: 2.21 ± 0.02 eV

* * *

reactant: CC[C@]1(Br)O[C@H](C)[C@H]1C
product: CCC(=O)[C@H](C)[C@@H](C)Br
reaction energy: -0.70 ± 0.03 eV
barrier: 2.15 ± 0.03 eV

reactant: CC[C@]1(Br)O[C@H](C)[C@H]1C
product: CCC1=C(C)C(C)[OH+]1.[Br-]
reaction energy: 2.56 ± 0.03 eV
barrier: 3.86 ± 0.03 eV

* * *

reactant: C[C@H]1C=N[C@]1(C#N)ON
product: C/C=C/N=C(\C#N)ON
reaction energy: -0.55 ± 0.03 eV
barrier: 1.18 ± 0.03 eV

reactant: C[C@H]1C=N[C@]1(C#N)ON
product: CC1CN=C1C#N.N=O
reaction energy: 1.15 ± 0.03 eV
barrier: 2.35 ± 0.03 eV

reactant: C[C@H]1C=N[C@]1(C#N)ON
product: CC1C=NC1=C=N.N=O
reaction energy: 2.41 ± 0.03 eV
barrier: 2.67 ± 0.03 eV

reactant: C[C@H]1C=N[C@]1(C#N)ON
product: CC1=CN=C1C#N.NO
reaction energy: 2.16 ± 0.03 eV
barrier: 3.56 ± 0.03 eV